[1,5] hydrogen shift, calculated barrier and reaction energy (gas phase, electronic energies; closed-shell steps only; machine-learned potential)

barrier, reaction energy in kcal/mol
- COC(=S)/C=C(\C)N=C1C=C1 → COC(=S)C/C(C)=N\C1=C=C1: 52.6 ± 0.8, +18.6 ± 0.8
- C/C([O-])=C/C(=O)CC1CC1 → CC(=O)CC(=O)CC1[CH-]C1: 71.2 ± 0.5, +57.4 ± 0.5
- CN=C=C=CN(C)C → C=[N+](C)C=C=C[N-]C: 50.9 ± 0.6, +41.0 ± 0.6
- CNC#CC(N)=O → CN=C=C=C(N)O: 42.5 ± 0.5, +13.3 ± 0.5
- COC[N+]#C/C=C/C1CO1 → C[OH+]CN=C=C=CC1CO1: 47.2 ± 0.7, +34.4 ± 0.7
- C=C/C(C)=C(\C)C(O)=S → C=C(C(O)=S)/C(C)=C\C: 38.0 ± 0.7, -0.4 ± 0.6
- CC1=c2occc2=CC1O → C=C1c2occc2CC1O: 68.9 ± 0.5, -10.3 ± 0.4
- C/C=C(/C#N)OC → C=CC(=C=N)OC: 93.9 ± 0.5, +30.2 ± 0.5
- C=C(C)/C(C#CC)=C1\CN1 → C=C(C)C(=C=CC)C1=NC1: 41.9 ± 0.7, -3.6 ± 0.7
- C#CC1=C(C=C=O)C(=O)CN1 → C#CC1=NCC(O)=C1C=C=O: 108.5 ± 2.1, +12.4 ± 0.8